Loss of chloride, calculated reaction energy (electronic energies, gas phase; relative to separate molecules; products in contact; closed-shell steps only)

(reaction energy; kcal/mol)
CNC(N)CC(C)(C)Cl | CNC([NH3+])C=C(C)C.[Cl-] | 8.9 ± 0.6
C/C(=N/C=S)NCCCl | CC1=[NH+]CCSC=N1.[Cl-] | -2.2 ± 0.7
CCC1(N)CO1.O=C=C(F)NCl | CCC(=[NH2+])CO.O=C1N=C1F.[Cl-] | -42.3 ± 0.9
CSCC(Cl)Cl | C[S+]1CC1Cl.[Cl-] | 41.4 ± 0.4